Calculated reaction energies (electronic energies, gas phase; reactants and products apart; from a machine-learned potential)

BrC1BC1.COC1=C(C)C1

| product | reaction energy (kcal/mol) | kind |
|---|---|---|
| COC1=C(C)CBCC1Br | -99.9 ± 0.7 |  |

C=C=C(O)Cl.F/C(S)=C1\CN1

| product | reaction energy (kcal/mol) | kind |
|---|---|---|
| C=CC(=O)Cl.F/C([S-])=C1\C[NH2+]1 | -21.1 ± 0.8 |  |
| C=C(C(=O)Cl)C(F)(S)[C-]1C[NH2+]1 | -32.0 ± 0.8 | addition |

COC#CC1CCO1

| product | reaction energy (kcal/mol) | kind |
|---|---|---|
| COC1=C=CCCO1 | -16.4 ± 0.3 | [1,3] shift of a group |
| COC=C=CCC=O | -29.2 ± 0.3 |  |
| C=C.COC#CC=O | 4.6 ± 0.3 | retro-[2+2] cycloaddition |

O=NP[C@@H]1C(=O)[C@H]1S

| product | reaction energy (kcal/mol) | kind |
|---|---|---|
| O=NP/C=C(/O)C=S | -24.4 ± 2.1 |  |
| O=NO/C(C=P)=C/S | -5.4 ± 2.1 |  |
| O=C1[C@@H](S)[C@@H]1/P=N/O | -9.4 ± 2.1 | [1,3] hydrogen shift |

CN1N2CC12Br

| product | reaction energy (kcal/mol) | kind |
|---|---|---|
| C=N/C(Br)=N/C | -53.7 ± 0.4 |  |
| C[NH+]1N2[CH-]C21Br | 55.2 ± 0.5 | hydrogen shift |
| C=NC1(Br)CN1 | -39.4 ± 0.4 |  |

BC/C(C=C)=C/C(C)=O

| product | reaction energy (kcal/mol) | kind |
|---|---|---|
| BCC1=CCOC(C)=C1 | -3.2 ± 0.6 | ring closure (ring of 6) |
| BCC(=C=C)/C=C(/C)O | 19.1 ± 0.6 | [1,5] hydrogen shift |
| BCC1=CC(=C)OC1C | -4.7 ± 0.6 |  |
| BCC(=C=C(C)O)C=C | 24.7 ± 0.6 | [1,3] hydrogen shift |